Calculated reactions (electronic energies, gas phase; products apart; closed-shell steps only; from a machine-learned potential, ±3 kJ/mol)

reactant: CC(C)=C[C:2](C)(C#C[CH3:1])[NH2:3]
product: CC(C)=C[C:2](C)=C=C=[CH2:1].[NH3:3]
bonds: broken C1-H4, C2-N3; formed N3-H4
reaction energy: 79 kJ/mol
barrier: 259 kJ/mol

reactant: CC#[C:1][C:2](C)(C=C(C)C)[NH2:3]
product: CC#[CH:1].CC(C)=C[C:2](C)=[NH:3]
bonds: broken C1-C2, N3-H4; formed C1-H4
reaction energy: 62 kJ/mol
barrier: 298 kJ/mol

reactant: CC(=CC(C)([C:2]#[C:1]C)[NH2:3])[CH3:4]
product: CC1=C[C@@]2(C)[C-:2]([C@H:1](C)[CH2:4]1)[NH2+:3]2
bonds: broken C4-H5; formed C1-C4, C1-H5, C2-N3
reaction energy: 108 kJ/mol
barrier: 320 kJ/mol

reactant: CC(C)=CC(C)([C:2]#[C:1]C)[NH2:3]
product: CC(C)=CC1(C)/[C:2](=[CH:1]\C)[NH:3]1
bonds: broken N3-H4; formed C1-H4, C2-N3
reaction energy: 20 kJ/mol
barrier: 377 kJ/mol